Calculated reactions (gas phase, no zero-point energy; products apart; ±2 kJ/mol)

CCOCO[CH:1]([OH:2])[SH:3]>>CCOCO[CH:1]=[O:2].[SH2:3]
broken C1-S3, O2-H4; formed S3-H4
barrier 139 kJ/mol, ΔE -16 kJ/mol

CCOCO[CH:1]([OH:2])[SH:3]>>CCOCO[CH:1]=[S:3].[OH2:2]
broken C1-O2, S3-H4; formed O2-H4
barrier 158 kJ/mol, ΔE +15 kJ/mol

CCOC[O:1][CH:2](O)[SH:3]>>CCOC[OH:1].O[CH:2]=[S:3]
broken O1-C2, S3-H4; formed O1-H4
barrier 163 kJ/mol, ΔE +18 kJ/mol

CCOC[O:1][CH:2](S)[OH:3]>>CCOC[OH:1].S[CH:2]=[O:3]
broken O1-C2, O3-H4; formed O1-H4
barrier 184 kJ/mol, ΔE +14 kJ/mol